Isomers, calculated energies in kJ/mol (gas phase, no zero-point energy; best shapes found; ±2 kJ/mol)

CC/C=C/C(=N)N  0
CCC=C=C(N)N  109
CCC=C=C([NH-])[NH3+]  287